Loss of ammonia, calculated reaction energy and barrier (gas phase, electronic energies; products apart; closed-shell steps only; ±0.03 eV)

reaction energy, barrier in eV
- CC#C[C@@H](C)[C@](C)(N)SC → CC#C/C(C)=C(/C)SC.N: +0.57, 3.04
- C[C@@](N)(C#CBr)[C@@H]1CN1 → C=C(C#CBr)C1CN1.N: +0.71, 3.11
- CC(N)(C=C=O)CCO → C=C(C=C=O)CCO.N: +0.54, 3.18
- CC1(N)CCOC=C1F → CC1=CCOC=C1F.N: +0.80, 3.05
- CCN(N)COC(F)=C=O → C/C=N/COC(F)=C=O.N: -0.43, 3.38
- CCC(C)(S)C(=N)N → CCC(C)(S)C#N.N: +0.45, 2.83